Computed reactions and barriers (electronic energies, gas phase; reactants and products apart; closed-shell steps only; machine-learned potential)

CC(=O)CO[PH2:3].C[C:1](CO)=[C:2]=O → CC(=O)CO[PH:3][C:1](C)(CO)[CH:2]=O (addition): broken P3–H4; formed C1–P3, C2–H4; barrier 32.2 ± 0.8 kcal/mol, reaction energy -30.7 ± 0.8 kcal/mol

C[C:3](COP)=[O:4].O=[C:2]=C(CO)[CH3:1] → C[C:3](COP)([C:2](=O)C(CO)=[CH2:1])[OH:4] (addition): broken C1–H5; formed C2–C3, H5–O4; barrier 44.1 ± 0.8 kcal/mol, reaction energy -18.2 ± 0.8 kcal/mol

CC(=O)CO[PH2:3].CC(CO)=[C:1]=[O:2] → CC(=O)CO[PH:3][O:2]/[CH:1]=C(/C)CO (addition): broken P3–H4; formed C1–H4, O2–P3; barrier 49.7 ± 0.8 kcal/mol, reaction energy -31.8 ± 0.8 kcal/mol

C[C:1](CO)=[C:2]=O.O=[C:4](COP)[CH3:3] → C[C:1](CO)([C:2](=O)[CH3:3])[C:4](=O)COP (two become one): broken C3–C4; formed C1–C4, C2–C3; barrier 58.0 ± 0.8 kcal/mol, reaction energy -30.7 ± 0.8 kcal/mol

C[C:1](CO)=[C:2]=O.POCC([CH3:3])=[O:4] → C[C:1](CO)([CH:2]=O)[O:4]C(COP)=[CH2:3] (addition): broken C3–H5; formed C1–O4, C2–H5; barrier 61.3 ± 0.8 kcal/mol, reaction energy -0.9 ± 0.8 kcal/mol

CC(=C=O)C[OH:1].C[C:2](=[O:3])[CH2:4]OP → CC(=C=O)C[O:1][CH2:4]OP.C[C:2][OH:3] (exchange): broken O1–H5, C2–C4; formed O1–C4, H5–O3; barrier 102.1 ± 2.2 kcal/mol, reaction energy 62.2 ± 0.8 kcal/mol

S=C=C=[C:2]=C=NC=[NH:1] → [S-]C#C[C:2]1=C=[N+]=C[NH:1]1 (ring closure (ring of 5)): formed N1–C2; barrier 32.4 ± 2.1 kcal/mol, reaction energy 7.0 ± 2.1 kcal/mol

S=C=[C:2]=C=C=NC=[NH:1] → S=C=[C:2]1C#CN=C[NH:1]1 (ring closure (ring of 6)): formed N1–C2; barrier 48.6 ± 2.1 kcal/mol, reaction energy 20.1 ± 2.1 kcal/mol

N[N:1]1C(=O)OCCC[O:2]1 → [NH2+]=[N:1]C(=O)OCCC[O-:2] (ring opening): broken N1–O2; barrier 43.6 ± 2.1 kcal/mol, reaction energy 30.4 ± 2.1 kcal/mol

O=C1OCCC[O:3][N:2]1[NH2:1] → O=C(OCCC[OH:3])[N:2]=[NH:1] (rearrangement): broken N1–H4, N2–O3; formed O3–H4; barrier 47.9 ± 0.6 kcal/mol, reaction energy -16.4 ± 0.6 kcal/mol

N[N:1]1C(=[O:4])OCC[CH2:3][O:2]1 → N/[N:1]=C(/OCC[CH:3]=[O:2])[OH:4] (rearrangement): broken N1–O2, C3–H5; formed O4–H5; barrier 49.4 ± 2.1 kcal/mol, reaction energy -24.2 ± 0.6 kcal/mol

N[N:1]1OCC[CH2:2][O:3][C:4]1=O → N[N:1]1OCC[CH2:2]1.O=[C:4]=[O:3] (loss of carbon dioxide): broken N1–C4, C2–O3; formed N1–C2; barrier 56.5 ± 0.7 kcal/mol, reaction energy -15.5 ± 0.6 kcal/mol

NN1OC[CH2:1][CH2:2][O:3]C1=[O:4] → NN(OC[CH:1]=[CH2:2])C(=[O:3])[OH:4] (rearrangement): broken C1–H5, C2–O3; formed O4–H5; barrier 66.9 ± 0.6 kcal/mol, reaction energy 7.5 ± 0.6 kcal/mol